[1,3] hydrogen shift, calculated barrier and reaction energy (electronic energies, gas phase; closed-shell steps only; machine-learned potential)

barrier, reaction energy in kcal/mol
C#CCc1ncccn1 → C#C/C=C1/N=CC=CN1: 68.5 ± 0.6, 12.2 ± 0.6
COC(=O)[SiH2]Cl → CO/C(O)=[SiH]\Cl: 60.0 ± 0.4, 38.0 ± 0.4
O=C1C[C@H]2CN[C@]1(O)[C@H]2O → OC1=C[C@H]2CN[C@]1(O)[C@H]2O: 83.5 ± 0.7, 17.5 ± 0.7
Nc1ncccn1 → N=c1nccc[nH]1: 52.2 ± 0.5, 17.2 ± 0.5
CS(=O)c1nccc(-c2cccs2)n1 → [CH2-][S+](O)c1nccc(-c2cccs2)n1: 51.1 ± 1.0, 27.5 ± 1.0
CC(=O)C(C=O)CN → C/C(O)=C(/C=O)CN: 56.7 ± 0.6, -2.8 ± 0.6